Calculated reactions, lowest barriers found (gas phase, electronic energies; reactants and products apart; closed-shell steps only; from a machine-learned potential)

product, barrier, reaction energy (kcal/mol)

From CC/C(O)=C/[C@@]1(C)N[C@@H]1C
CCN/C(C)=C/C(=O)CC	45 ± 1	-22 ± 1
C/C=[NH+]/[C-](C)/C=C(\O)CC	46 ± 1	16 ± 1  (ring opening)
C/C=[NH+]\[C-](C)/C=C(\O)CC	50 ± 1	20 ± 1  (ring opening)
C.CCC(=O)/C=C1/NC1C	73 ± 1	18 ± 1  (loss of methane)
C=CC(C)(N)/C=C(\O)CC	74 ± 1	-10 ± 1
CC.C[C@H]1N[C@]1(C)C=C=O	94 ± 1	19 ± 1  (loss of ethane)

From CC(Cl)CC#N
C/C=C\C#N.Cl	59 ± 1	17 ± 1  (loss of hydrogen chloride)
C/C=C/C#N.Cl	60 ± 1	17 ± 1  (loss of hydrogen chloride)
C=CCC#N.Cl	62 ± 1	21 ± 1  (loss of hydrogen chloride)
C=C=N.C=CCl	75 ± 1	54 ± 1
CC(C#N)CCl	84 ± 1	2 ± 1
CC(Cl)C=C=N	93 ± 1	26 ± 1

From C=C/C=C\OC.CC(Cl)CF
COC/C=C\CC(C)(Cl)CF	58 ± 2	-17 ± 1  (addition)
C=CC[C@@H](OC)[C@@](C)(Cl)CF	84 ± 1	-18 ± 1  (addition)

From CN1NC(NS)C=C=C1Cl
C#C/C(Cl)=N/C.N=CNS	31 ± 1	-16 ± 1  (retro-[4+2] cycloaddition)
C#C/C(Cl)=N\C.N=CNS	42 ± 1	-14 ± 1  (retro-[4+2] cycloaddition)

From C=P.CC(=O)C(C)Cl
CPO/C(C)=C(\C)Cl	22 ± 1	-24 ± 1  (addition)
C=C(OPC)C(C)Cl	24 ± 1	-23 ± 1  (addition)
C/C(Cl)=C(/C)OCP	34 ± 1	-2 ± 1  (addition)
C=C(OCP)C(C)Cl	35 ± 1	-3 ± 1  (addition)

From CCC(Cl)Cc1ccc(C)cc1
CC/C=C/c1ccc(C)cc1.Cl	53 ± 1	18 ± 1  (loss of hydrogen chloride)
CC/C=C\c1ccc(C)cc1.Cl	54 ± 1	19 ± 1  (loss of hydrogen chloride)
CC1=CCC2=C[C@@H]1CC[C@H](Cl)C2	94 ± 1	45 ± 1

From C=C(O)[SiH](C)OC=O
C[Si@@H]1O[C@H](O)CC1=O	48 ± 1	5 ± 1
C=C1O[C@@H](O)O[Si@@H]1C	51 ± 1	11 ± 1
CC(=O)[SiH](C)OC=O	64 ± 1	-3 ± 1  ([1,3] hydrogen shift)
C=C(OC=O)[SiH](C)O	68 ± 1	0 ± 1
C=C1O[Si]1(C)OC=O.[H][H]	71 ± 1	30 ± 1  (loss of hydrogen)
C=C=O.C[SiH-]OC=[OH+]	82 ± 1	83 ± 1  (loss of ketene)
C[SiH]1OCOCC1=O	82 ± 1	16 ± 1

From N#CCCC(Cl)c1ccco1
Cl.N#CC/C=C/c1ccco1	50 ± 1	14 ± 1  (loss of hydrogen chloride)
Cl[C@@H]1CC=C=N[C@H]2C=CO[C@H]12	71 ± 1	48 ± 1
N#C[C@@H]1C[C@H](Cl)[C@@]12C=CCO2	72 ± 1	22 ± 1
Cl[C@@H]1CC=C=N[C@@H]2C=CO[C@@H]12	72 ± 1	49 ± 1
N#C[C@@H]1C[C@@H](Cl)[C@@]12CC=CO2	75 ± 2	19 ± 1
N#CCC/C(Cl)=C/C=C\C=O	85 ± 1	15 ± 1
C=C=CC(=O)C(Cl)CCC#N	91 ± 1	27 ± 1
N=C=CCC(Cl)c1ccco1	93 ± 1	27 ± 1
C#N.C=CC(Cl)c1ccco1	108 ± 1	32 ± 1  (loss of hydrogen cyanide)